Loss of hydrogen sulfide, calculated (gas phase, electronic energies; products apart; closed-shell steps only; from a machine-learned potential)

(reaction energy, barrier; kcal/mol)
CCCOC(C)C(S)S | CCCOC(C)C=S.S | 18.6 ± 0.6 | 48.2 ± 0.6
S[C@@]12CPC[C@@H]1OC=N2 | S.c1nc2c(o1)CPC2 | 13.8 ± 0.7 | 59.0 ± 0.7
C/C=C(/C)C(C)(S)CC | C/C=C(C)\C(C)=C\C.S | 14.2 ± 0.7 | 59.2 ± 2.1
CCC(C)(S)CO | C=C(CC)CO.S | 22.8 ± 0.5 | 61.1 ± 0.5
CC(S)(CN)C(C)(C)NN | C=C(CN)C(C)(C)NN.S | 19.7 ± 0.7 | 61.3 ± 0.7
CCC(C)(S)CO | C/C=C(/C)CO.S | 22.1 ± 0.5 | 62.7 ± 0.5
S[C@@]12CPC[C@@H]1OC=N2 | C1=NC2=CPCC2O1.S | 24.1 ± 0.7 | 63.7 ± 2.1
CCC(C)(S)CO | C/C=C(\C)CO.S | 21.2 ± 0.5 | 70.3 ± 0.5
CC(CS)OC(=O)CN | C=C(C)OC(=O)CN.S | 23.0 ± 0.6 | 81.6 ± 2.1
SC1=CSCN1 | C1=CSCN=1.S | 72.8 ± 2.0 | 90.3 ± 2.1